Isomers, calculated energies in kcal/mol (gas phase, electronic energies; best shapes found; from a machine-learned potential, ±0.7 kcal/mol)

| isomer | energy |
|---|---|
| CCC/C(C)=C(\C)N=C=O | 0.0 |
| C/C=C\C(C)=C(\C)C(=N)O | 15.9 |
| C=C(C(=N)O)/C(C)=C/CC | 16.5 |
| CC/C=C(\C)C1(C)N=C1O | 45.1 |
| CC/C=C(C)/C(C)=N\[C]O | 52.1 |